Calculated reactions, lowest barriers found (gas phase, electronic energies; products apart; from a machine-learned potential)

reactant: C#CC(C)(C)C(N)N
product: C=C=C(C)C.N=CN
barrier: 195 ± 2 kJ/mol
reaction energy: 38 ± 2 kJ/mol

reactant: C#CC(C)(C)C(N)N
product: C#CC(C)(C)C=N.N
barrier: 233 ± 2 kJ/mol
reaction energy: 61 ± 2 kJ/mol

reactant: C#CC(C)(C)C(N)N
product: C=C1NC(N)C1(C)C
barrier: 309 ± 2 kJ/mol
reaction energy: -51 ± 2 kJ/mol

reactant: C#CC(C)(C)C(N)N
product: CC1(C)C=C1C(N)N
barrier: 349 ± 9 kJ/mol
reaction energy: 80 ± 2 kJ/mol